Computed reactant, transition state and product (electronic energies, gas phase; from a machine-learned potential, ±2 kJ/mol)

C=C1C=C([O-])C12OSN=[S+]2 → C=C1C=C2OS3=NSC12O3 (ring closure (ring of 5))

13
reactant, positions in Å
C 0.5 1.4 -1.6
C 0.6 0.5 -0.6
C 1.7 -0.1 0.2
C 0.7 -0.7 1.2
O 0.8 -1.3 2.2
O -1.5 0.5 0.8
C -0.4 -0.2 0.3
S -1.1 -1.5 -0.7
N -2.4 -1.8 0.3
S -2.7 -0.5 1.3
H -0.5 1.6 -2.0
H 1.4 1.8 -2.1
H 2.7 -0.1 0.1

13
transition state, 35 kJ/mol above the reactant
C 2.2 -0.6 0.1
C 1.0 -0.0 -0.2
C 0.5 1.0 -1.2
C -0.8 0.7 -0.7
O -2.0 0.9 -1.0
O -1.2 -1.4 -0.0
C -0.4 -0.2 0.3
S -0.9 0.2 2.0
N -2.5 -0.2 1.6
S -2.7 -0.8 0.2
H 2.2 -1.4 0.9
H 3.1 -0.3 -0.4
H 1.0 1.6 -1.9

13
product, 34 kJ/mol relative to the reactant
C 2.2 -0.6 0.1
C 1.1 -0.0 -0.2
C 0.5 1.0 -1.1
C -0.8 0.7 -0.7
O -2.1 0.8 -0.9
O -1.2 -1.4 -0.0
C -0.4 -0.3 0.3
S -0.9 0.2 2.0
N -2.5 -0.1 1.6
S -2.6 -0.7 0.2
H 2.3 -1.3 0.9
H 3.1 -0.3 -0.4
H 0.9 1.6 -1.9

Bond lengths, start to saddle to product (Å; atoms in order): O5-S10 3.64, 2.16, 1.96


COCCN.O=[N+]=O → C1C[NH2+]1.CO[N+](=O)[O-]

17
reactant, positions in Å
C -0.1 0.8 -0.5
O -0.3 -0.6 -0.1
C -1.6 -1.1 0.0
C 1.1 1.4 0.3
N 0.9 1.4 1.7
H 0.0 0.8 -1.6
H -1.0 1.3 -0.3
H -1.6 -2.1 0.2
H -2.0 -0.6 0.9
H -2.2 -0.8 -0.8
H 2.0 0.8 0.0
H 1.2 2.4 -0.1
H 0.8 0.6 2.2
H 0.2 2.1 2.0
O 1.4 -1.1 -1.8
N 0.7 -1.8 -1.2
O 0.3 -2.8 -0.9

17
transition state, 120 kJ/mol above the reactant
C -0.0 1.3 -0.7
O -0.4 -0.9 0.0
C -1.7 -1.4 0.3
C 1.2 1.7 -0.1
N 1.1 1.3 1.3
H -0.1 0.8 -1.7
H -1.0 1.6 -0.3
H -1.6 -2.3 1.0
H -2.2 -0.6 0.8
H -2.2 -1.7 -0.6
H 2.1 1.3 -0.5
H 1.3 2.8 -0.1
H 0.7 0.4 1.4
H 0.6 2.0 1.9
O 1.5 -1.2 -1.0
N 0.5 -1.8 -0.7
O 0.1 -2.9 -0.8

17
product, -113 kJ/mol relative to the reactant
C 0.5 2.4 -1.4
O -1.1 -1.5 0.9
C -1.8 -2.8 1.4
C 1.8 2.1 -0.7
N 0.5 1.9 0.0
H 0.0 1.7 -2.1
H 0.2 3.4 -1.5
H -1.0 -3.4 1.9
H -2.5 -2.4 2.1
H -2.2 -3.3 0.5
H 2.2 1.2 -0.9
H 2.4 2.9 -0.4
H 0.2 1.0 0.2
H 0.3 2.6 0.8
O 0.4 -0.7 -0.4
N -0.1 -1.8 -0.0
O 0.1 -2.9 -0.3

Changing bonds at start, saddle and product (Å; atoms numbered as listed): C1-O2 1.47, 2.34, 4.82; C1-N5 2.51, 2.31, 1.49; O2-N16 1.84, 1.47, 1.37


O=C1COCC1(O)Cl → Cl.O=C1COCC1=O (loss of hydrogen chloride)

13
reactant, positions in Å
O -1.6 1.5 0.0
C -0.7 0.7 0.3
C 0.4 0.8 1.3
O 1.2 -0.3 1.0
C 1.1 -0.7 -0.3
C -0.4 -0.5 -0.6
O -0.7 -0.4 -1.9
Cl -1.3 -1.9 0.2
H 0.9 1.7 1.2
H 0.0 0.7 2.3
H 1.6 -0.1 -1.0
H 1.4 -1.8 -0.4
H -1.6 0.1 -1.9

13
transition state, 177 kJ/mol above the reactant
O -1.3 1.8 -0.0
C -0.6 0.9 0.2
C 0.4 0.6 1.3
O 1.6 0.2 0.7
C 1.3 -0.6 -0.5
C -0.1 -0.2 -0.8
O -0.8 -0.5 -1.8
Cl -2.3 -1.2 0.2
H 0.6 1.6 1.9
H 0.0 -0.1 2.0
H 2.0 -0.4 -1.3
H 1.2 -1.6 -0.2
H -1.7 -0.6 -1.4

13
product, 51 kJ/mol relative to the reactant
O -1.4 1.5 0.2
C -0.4 0.9 0.2
C 0.7 0.8 1.2
O 1.8 0.3 0.6
C 1.4 -0.6 -0.4
C 0.1 -0.1 -0.9
O -0.6 -0.3 -1.9
Cl -3.0 -1.5 -0.1
H 0.9 1.7 1.7
H 0.3 0.1 2.0
H 2.1 -0.7 -1.2
H 1.2 -1.6 -0.0
H -2.7 -0.7 -1.0

Changing bonds at start, saddle and product (Å; atoms numbered as listed): C6-Cl8 1.81, 2.65, 3.52; O7-H13 0.97, 1.07, 2.35; Cl8-H13 2.93, 1.85, 1.28